Calculated reactions (gas phase, no zero-point energy; relative to separate molecules)

reaction, barrier (kJ/mol)
C[C@H]1[C@@H]2C=CN(N)[C@H]12>>C/C=C/C=C\C=N\N  209 ± 3
C[C@H]1[C@@H]2C=CN(N)[C@H]12>>C/C=C1\C=CC=N1.N  213 ± 9
C[C@H]1[C@@H]2C=CN(N)[C@H]12>>C[C@H]1C=CC=N[C@@H]1N  274 ± 3
C[C@H]1[C@@H]2C=CN(N)[C@H]12>>C[C@H]1[C@@H]2C=[C-]N([NH3+])[C@H]12  306 ± 3
C[C@H]1[C@@H]2C=CN(N)[C@H]12>>C[C@H]1[C@@H]2CC=[N+]([NH-])[C@H]12  323 ± 2
C=C1CCC(F)=C2C(C)N12>>C=CC1=C(F)CCC(C)=N1  166 ± 3
C=C=NC(C)C#CC>>CC=C=C(C)CC#N  88 ± 2
C=C=NC(C)C#CC>>C=CC#CC.CC#N  150 ± 3
C=C=NC(C)C#CC>>C#CN1/C(=C/C)C1C  247 ± 2
C=C=NC(C)C#CC>>C=C=C=CC.C=C=N  286 ± 2
C[C@H]1S[C@@](C)(N(C)C)[C@@H]1C>>CC(=S)[C@@H](C)[C@H](C)N(C)C  224 ± 3
C[C@H]1S[C@@](C)(N(C)C)[C@@H]1C>>C/C=C/C.CC(=S)N(C)C  257 ± 9
C[C@H]1S[C@@](C)(N(C)C)[C@@H]1C>>C[C@@H]1CCS[C@@]1(C)N(C)C  368 ± 3
O=NC1=C(O)C1>>O=C1C/C1=N/O  51 ± 2
O=NC1=C(O)C1>>O=NC1=CC1O  319 ± 2
O=NC1=C(O)C1>>O=NC1=CC1=O.[H][H]  320 ± 2
CCC1(Cl)OO1.CCC1=C(F)S1>>CCC(=O)Cl.CCC1=C(F)S1=O  -6 ± 4